Easiest reactions found, calculated (gas phase, no zero-point energy; products apart; ±0.018 eV)

reactant: NC(=O)NCO
product: C=O.N=C(N)O
barrier: 1.43 eV
reaction energy: 1.50 eV

reactant: NC(=O)NCO
product: N=C(O)NCO
barrier: 2.08 eV
reaction energy: 0.70 eV

reactant: NC(=O)NCO
product: N/C(O)=N\CO
barrier: 2.18 eV
reaction energy: 0.68 eV

reactant: NC(=O)NCO
product: N=C([O-])[NH2+]CO
barrier: 2.21 eV
reaction energy: 1.35 eV

reactant: NC(=O)NCO
product: [NH3+]/C([O-])=N/CO
barrier: 2.31 eV
reaction energy: 1.57 eV

reactant: NC(=O)NCO
product: C=NC(N)=O.O
barrier: 2.45 eV
reaction energy: 0.91 eV

reactant: NC(=O)NCO
product: C=O.NC(N)=O
barrier: 2.60 eV
reaction energy: 0.86 eV

reactant: CN1CC=C(N)C1=N
product: CN1CC=C([NH-])C1=[NH2+]
barrier: 1.29 eV
reaction energy: 1.08 eV

reactant: CN1CC=C(N)C1=N
product: CNC/C=C(/N)C#N
barrier: 3.18 eV
reaction energy: 0.72 eV

reactant: CN1CC=C(N)C1=N
product: CN1CCC(=N)C1=N
barrier: 3.37 eV
reaction energy: 0.08 eV

reactant: CN1CC=C(N)C1=N
product: Cn1ccc(N)c1N
barrier: 3.83 eV
reaction energy: 0.02 eV